Loss of hydrogen fluoride: 4 computed examples (gas phase, electronic energies; relative to the pair in contact; products in contact; closed-shell steps only; machine-learned potential)

(reaction energy, barrier; kcal/mol)
FC(F)(F)c1ccc(C2C=CCC2)cc1.[OH3+] | F.F[C+](F)c1ccc(C2C=CCC2)cc1.O | -5.0 ± 1.1 | 6.3 ± 1.1
FC(F)(F)OC1C=CCC1.[F-] | C1=CCC=C1.F.[O-]C(F)(F)F | -37.9 ± 0.8 | 6.8 ± 0.8
FC1C=CCC1.[F-] | C1=CCC=C1.F.[F-] | +2.1 ± 0.5 | 13.3 ± 0.5
FC1C=CCC1.[F-] | C=C=[C-]C=C.F.F | +26.6 ± 0.5 | 65.6 ± 0.5